Computed reactions and their energies (gas phase, no zero-point energy; products apart; closed-shell steps only; ±0.7 kcal/mol)

**CC[C@](O)(CCl)C1=CS[C@H]1S**

| product | reaction energy (kcal/mol) |
|---|---|
| CCC(O)(CCl)/C(C=S)=C\S | -2 |
| CCC(O)(CCl)/C(C=S)=C/S | -5 |
| CCC(O)(CCl)C(C=S)C=S | 3 |
| CC/C(CCl)=C(\C=S)C(O)S | 1 |
| C=C.O/C(CCl)=C1\CSC1S | 25 |
| C/C=C(\CCl)C1=CSC1S.O | 11 |
| CC/C(O)=C(/C=S)C(S)CCl | -13 |

**C/C(Br)=C(\O)C(=N)N**

| product | reaction energy (kcal/mol) |
|---|---|
| C/C(Br)=C(\[O-])C(N)=[NH2+] | 11 |
| CC(Br)C(=O)C(=N)N | -7 |
| C/C(Br)=C(\O)C#N.N | 17 |
| C=C(Br)C(=O)C(=N)N.[H][H] | 34 |
| C[C@]1(Br)NC(=N)[C@@H]1O | 11 |

**CC(CCCN)C(C)(C)C**

| product | reaction energy (kcal/mol) |
|---|---|
| C=CCC(C)C(C)(C)C.N | 13 |
| C=C(C)C.CCCCCN | 20 |